Calculated reactions (gas phase, no zero-point energy; machine-learned potential)

Start: CN1C/C1=C/C=O

| product | barrier (kJ/mol) | kind |
|---|---|---|
| C/N=C1/CC1C=O | 148 ± 9 | [1,3] shift of a group |
| O/C=C\C12CN1C2 | 256 ± 2 |  |
| CO/C=C\C1=NC1 | 287 ± 2 | [1,5] shift of a group |
| C[NH+]1C/C1=C/[C-]=O | 294 ± 2 | [1,4] hydrogen shift |